Computed reactions, easiest found (electronic energies, gas phase; products apart; closed-shell steps only; machine-learned potential)

Reactant: FCC1OCNS1
Product: FC1CSNCO1
Barrier: 59.1 ± 0.5 kcal/mol
Reaction energy: -3.9 ± 0.5 kcal/mol

Reactant: FCC1OCNS1
Product: C=C1OCNS1.F
Barrier: 70.0 ± 0.5 kcal/mol
Reaction energy: 7.4 ± 0.5 kcal/mol

Reactant: FCC1OCNS1
Product: OCNS/C=C/F
Barrier: 73.9 ± 0.5 kcal/mol
Reaction energy: 9.3 ± 0.5 kcal/mol

Reactant: FCC1OCNS1
Product: FC1COCNS1
Barrier: 77.1 ± 0.6 kcal/mol
Reaction energy: -0.3 ± 0.5 kcal/mol


Reactant: C=C[C@@H](O)/C(C)=C/[C@@H](C)S
Product: C/C(S)=C\[C@]1(C)[C@H](O)[C@@H]1C
Barrier: 57.7 ± 0.7 kcal/mol
Reaction energy: 3.4 ± 0.7 kcal/mol

Reactant: C=C[C@@H](O)/C(C)=C/[C@@H](C)S
Product: C=C[C@@H](O)[C@@H](C)[C@H]1S[C@@H]1C
Barrier: 58.1 ± 0.7 kcal/mol
Reaction energy: -6.5 ± 0.7 kcal/mol

Reactant: C=C[C@@H](O)/C(C)=C/[C@@H](C)S
Product: C=C1[C@H](O)CC[C@H]1[C@@H](C)S
Barrier: 67.9 ± 2.1 kcal/mol
Reaction energy: -16.9 ± 0.7 kcal/mol

Reactant: C=C[C@@H](O)/C(C)=C/[C@@H](C)S
Product: C/C(C=O)=C\C(C)S.C=C
Barrier: 92.0 ± 0.7 kcal/mol
Reaction energy: 12.9 ± 0.7 kcal/mol


Reactant: C=C(ON)C(C)(C)N(O)O
Product: C=C(ON)C(C)(C)N=O.O
Barrier: 39.8 ± 0.7 kcal/mol
Reaction energy: -12.1 ± 0.7 kcal/mol

Reactant: C=C(ON)C(C)(C)N(O)O
Product: C=C(O)ON.CC(C)=NO
Barrier: 62.9 ± 2.1 kcal/mol
Reaction energy: -25.5 ± 0.7 kcal/mol


Reactant: C=CC1=NO[C@@H](C)[C@]1(C)Cl
Product: C=Cc1noc(C)c1C.Cl
Barrier: 43.0 ± 0.7 kcal/mol
Reaction energy: -3.0 ± 0.7 kcal/mol

Reactant: C=CC1=NO[C@@H](C)[C@]1(C)Cl
Product: C=C/C(=N/O)C(C)(Cl)C=C
Barrier: 71.0 ± 0.7 kcal/mol
Reaction energy: 23.2 ± 0.7 kcal/mol

Reactant: C=CC1=NO[C@@H](C)[C@]1(C)Cl
Product: C=C=C1NO[C@@H](C)[C@]1(C)Cl
Barrier: 83.5 ± 0.7 kcal/mol
Reaction energy: 31.1 ± 0.7 kcal/mol

Reactant: C=CC1=NO[C@@H](C)[C@]1(C)Cl
Product: C=C[C@]12C[C@H](ON1)[C@]2(C)Cl
Barrier: 83.8 ± 2.1 kcal/mol
Reaction energy: 31.3 ± 0.7 kcal/mol

Reactant: C=CC1=NO[C@@H](C)[C@]1(C)Cl
Product: C=C[C@H](N=O)[C@@](C)(Cl)C=C
Barrier: 88.7 ± 0.7 kcal/mol
Reaction energy: 36.3 ± 0.7 kcal/mol


Reactant: C/C=C\OC(=O)Br
Product: C=CC=O.O=CBr
Barrier: 62.0 ± 0.5 kcal/mol
Reaction energy: 22.1 ± 0.5 kcal/mol

Reactant: C/C=C\OC(=O)Br
Product: Br.O=C1CC=CO1
Barrier: 66.6 ± 0.5 kcal/mol
Reaction energy: 0.8 ± 0.5 kcal/mol

Reactant: C/C=C\OC(=O)Br
Product: C#CC.O=C(O)Br
Barrier: 84.8 ± 0.5 kcal/mol
Reaction energy: 26.9 ± 0.5 kcal/mol


Reactant: CCC=C=C(C=O)CC
Product: CC/C(=C/O)C1=CC1C
Barrier: 61.9 ± 0.4 kcal/mol
Reaction energy: 24.9 ± 0.4 kcal/mol

Reactant: CCC=C=C(C=O)CC
Product: C=C.CCCC#CC=O
Barrier: 64.6 ± 0.4 kcal/mol
Reaction energy: 34.1 ± 0.4 kcal/mol

Reactant: CCC=C=C(C=O)CC
Product: C#CC(C=O)CC.C=C
Barrier: 66.5 ± 0.4 kcal/mol
Reaction energy: 35.4 ± 0.4 kcal/mol

Reactant: CCC=C=C(C=O)CC
Product: C/C=C/C=C(\C=O)CC
Barrier: 68.3 ± 0.4 kcal/mol
Reaction energy: -13.4 ± 0.4 kcal/mol

Reactant: CCC=C=C(C=O)CC
Product: CC/C=C1\C(=C\O)C1C
Barrier: 71.5 ± 2.0 kcal/mol
Reaction energy: 24.7 ± 0.4 kcal/mol

Reactant: CCC=C=C(C=O)CC
Product: C/C=C/C#CCC.C=O
Barrier: 83.0 ± 0.4 kcal/mol
Reaction energy: 32.3 ± 0.4 kcal/mol